Calculated start, saddle point and product (gas phase, no zero-point energy; ±0.7 kcal/mol)

COC(=O)C1=CS1 → COC(=O)C=C=S

11
reactant, positions in Å
C 1.438 0.274 -1.411
O 0.184 -0.041 -0.789
C 0.199 0.064 0.546
O 1.149 0.387 1.207
C -1.110 -0.273 1.098
C -2.320 -0.682 0.957
S -1.960 -0.378 2.720
H 2.212 -0.403 -1.060
H 1.267 0.150 -2.473
H 1.725 1.296 -1.180
H -3.126 -1.025 0.339

11
transition state, 32 kcal/mol above the reactant
C 1.462 0.196 -1.507
O 0.096 0.086 -1.055
C -0.071 0.354 0.222
O 0.771 0.673 1.041
C -1.367 0.358 0.809
C -1.975 -0.661 1.494
S -1.853 -1.239 3.021
H 2.086 -0.521 -0.982
H 1.426 -0.023 -2.566
H 1.829 1.203 -1.330
H -2.748 -1.058 0.808

11
product, -35 kcal/mol relative to the reactant
C 1.329 0.335 -1.519
O 0.023 -0.002 -1.040
C -0.065 -0.085 0.299
O 0.862 0.102 1.048
C -1.437 -0.428 0.698
C -1.733 -0.548 1.979
S -2.053 -0.681 3.483
H 2.055 -0.406 -1.196
H 1.245 0.347 -2.600
H 1.627 1.311 -1.145
H -2.197 -0.578 -0.052

Changing bonds at start, saddle and product (Å; atoms numbered as listed): C5–S7 1.83, 2.77, 2.86; C6–H11 1.07, 1.11, 2.08; C5–H11 2.28, 1.98, 1.08


C/C=C(\C)C(=S)C#CNS → C/C=C(\C)C(S)=C=C=NS ([1,5] hydrogen shift)

19
reactant, positions in Å
C 1.765 -0.376 1.803
C 0.695 -0.092 0.804
C -0.639 -0.077 1.006
C -1.300 -0.351 2.322
C -1.520 0.237 -0.135
S -3.160 0.311 -0.002
C -0.929 0.488 -1.397
C -0.457 0.704 -2.493
N 0.073 0.964 -3.691
S 1.698 0.624 -4.028
H 1.381 -0.683 2.770
H 2.386 0.509 1.948
H 2.423 -1.162 1.431
H 1.046 0.134 -0.197
H -2.008 -1.174 2.230
H -0.574 -0.594 3.090
H -1.876 0.516 2.644
H -0.553 1.004 -4.477
H 1.629 -0.717 -4.114

19
transition state, 36 kcal/mol above the reactant
C 1.589 -0.118 2.677
C 1.074 0.204 1.317
C -0.181 0.053 0.852
C -1.346 -0.448 1.651
C -0.421 0.430 -0.543
S -1.985 0.438 -1.219
C 0.580 0.802 -1.446
C 0.492 0.714 -2.702
N -0.408 0.656 -3.621
S -0.244 -0.063 -5.162
H 0.822 -0.482 3.352
H 2.049 0.766 3.122
H 2.371 -0.875 2.608
H 1.798 0.614 0.619
H -1.775 -1.336 1.188
H -1.060 -0.694 2.669
H -2.133 0.304 1.686
H -1.430 0.539 -2.750
H 0.287 -1.238 -4.787

19
product, +3 kcal/mol relative to the reactant
C 1.736 -0.321 1.932
C 0.850 0.074 0.798
C -0.487 -0.025 0.730
C -1.366 -0.542 1.833
C -1.164 0.409 -0.513
S -2.863 0.862 -0.329
C -0.569 0.473 -1.702
C -0.094 0.525 -2.870
N 0.329 0.595 -4.040
S 1.907 0.116 -4.433
H 1.199 -0.774 2.759
H 2.275 0.549 2.313
H 2.489 -1.031 1.588
H 1.353 0.491 -0.068
H -1.966 -1.383 1.485
H -0.783 -0.869 2.688
H -2.058 0.227 2.177
H -3.049 1.167 -1.616
H 2.344 -0.278 -3.221

Changing bonds at start, saddle and product (Å; atoms numbered as listed): N9–H18 1.01, 1.35, 4.20; S6–H18 5.22, 1.63, 1.34